Calculated reactions (gas phase, no zero-point energy; relative to the pair in contact; machine-learned potential)

Reactions of C/C=C/[N+](=O)[O-].[N-]=[N+]=[N-]

| product | barrier (kcal/mol) | kind |
|---|---|---|
| CC(C=[N+]([O-])[O-])N=[N+]=[N-] | 6.9 ± 0.7 | addition |
| C=CC=[N+]([O-])[O-].[N-]=[N+]=N | 15.6 ± 0.6 | hydrogen transfer between molecules |
| C/C=C/N=[N+]=[N-].O=N[O-] | 35.4 ± 0.6 | substitution at carbon |

---

Reactions of O=[N+]([O-])/C=C/CO.[N-]=[N+]=[N-]

| product | barrier (kcal/mol) | kind |
|---|---|---|
| [O-]N([O-])[C@H]1N=[N+]=N[C@@H]1CO | 15.6 ± 0.8 | [3+2] cycloaddition |
| [N-]=[N+]=N.[O-][N+]([O-])=C/C=C/O | 29.0 ± 0.7 | hydrogen transfer between molecules |
| O=N/C=C/CO.[N-]=NN=O | 71.8 ± 0.7 | substitution at oxygen |

---

Reactions of O=[N+]([O-])/C=C/c1ccncc1.[N-]=[N+]=[N-]

| product | barrier (kcal/mol) | kind |
|---|---|---|
| [N-]=[N+]=NC(C=[N+]([O-])[O-])c1ccncc1 | 7.5 ± 1.0 | addition |
| [O-]N([O-])[C@H]1N=[N+]=N[C@@H]1c1ccncc1 | 11.0 ± 1.0 | [3+2] cycloaddition |
| [O-]N([O-])/C=C/[C@]12C=CN=C[C@H]1N=[N+]=N2 | 31.2 ± 1.0 | [3+2] cycloaddition |
| [O-]N([O-])/C=C/C1=CC=N[C@H]2N=[N+]=N[C@@H]12 | 37.0 ± 1.0 | [3+2] cycloaddition |
| N#N.O=[N+]([O-])/C=C/[C@]12C=CN=C[C@H]1[N-]2 | 58.6 ± 1.1 |  |
| [N-]=[N+]=NC(/[C-]=[N+](\[O-])O)c1ccncc1 | 63.4 ± 1.0 | addition |
| [N-]=C/C=C(\C=C/N=[N+]=[N-])/C=C/[N+](=O)[O-] | 77.0 ± 2.3 |  |

---

Reactions of C=C[N+](=O)[O-].[N-]=[N+]=[N-]

| product | barrier (kcal/mol) | kind |
|---|---|---|
| [N-]=[N+]=NCC=[N+]([O-])[O-] | 3.9 ± 0.6 | addition |
| C=CN=[N+]=[N-].O=N[O-] | 37.6 ± 0.6 | substitution at carbon |
| C#C.O=N[O-].[N-]=[N+]=N | 40.5 ± 0.6 | loss of acetylene |